Isomers, calculated energies in kJ/mol (electronic energies, gas phase; best shapes found; ±2 kJ/mol)

isomer,energy
C=CC/N=C/CN,0
NC/C=N/C1CC1,15
CC1CN1/C=C\N,32
NC[C@H]1C[C@@H]2CN12,70

isomer,energy
CC(=N)C1(Br)C=C(C)CP1N,0
CC1=N[C@H]2[C@H](C)CP(N)[C@@]12Br,40
CC(=N)C(Br)(C=C(C)C)P=N,125